Lowest calculated barriers found (gas phase, electronic energies; relative to separate molecules; from a machine-learned potential, ±0.03 eV)

Reactions of C=P.N#C/C=C/CC#N
→ N#CCC1C=C=NPC1: barrier 1.01 eV; energy change -0.19 eV  ([4+2] cycloaddition)
→ N#C/C=C/C(C#N)CP: barrier 1.05 eV; energy change -1.01 eV  (addition)
→ N#CCC1C=C=NCP1: barrier 1.13 eV; energy change 0.22 eV  ([4+2] cycloaddition)
→ N#CCC=C=C=NCP: barrier 1.84 eV; energy change 0.86 eV  (addition)